Easiest reactions found, calculated (electronic energies, gas phase; products apart; machine-learned potential, ±0.5 kcal/mol)

Reactant: CCC1[BH2-][S+]1C=O
Product: C=O.CCC1BS1
Reaction energy: 12.9 kcal/mol
Barrier: 29.2 kcal/mol

Reactant: CCC1[BH2-][S+]1C=O
Product: CCCBSC=O
Reaction energy: -22.0 kcal/mol
Barrier: 29.9 kcal/mol

Reactant: CCC1[BH2-][S+]1C=O
Product: BSC=O.C=CC
Reaction energy: 8.1 kcal/mol
Barrier: 42.5 kcal/mol

Reactant: CCC1[BH2-][S+]1C=O
Product: C=O.CCC1=[S+][BH2-]1
Reaction energy: 30.9 kcal/mol
Barrier: 49.9 kcal/mol